Isomers, calculated energies in eV (gas phase, electronic energies; best shapes found; ±0.03 eV)

isomer,energy
C=C1O[C@@H]2CS[C@@]2(OC)P1,0.00
C#C/P=C(/OC)C(O)CS,0.11
C#CP[C@]1(OC)SC[C@H]1O,0.18
C#CPC(C=O)(OC)SC,0.20
CO[C@]12[PH]#CCO[C@@H]1CS2,2.25

isomer,energy
CNC1=CP[C@H](C)[C@@H]1N,0.00
C/N=C1/CP[C@H](C)[C@@H]1N,0.17
C=N/C(=C/N)CPCC,0.82

isomer,energy
C[C@H](O)C[C@@H]1C=NCC1,0.00
C=C1CNCOC(C)C1,0.50
C=NC[C@H]1CO[C@@H](C)C1,0.59
C=NCC(=C)CC(C)O,0.95
C=NC[C@]1(C)C[C@@H](C)O1,1.02
C[C@H](O)C[C@]12CCN1C2,1.43
C[C@H](O)C[C@@]12CCN1C2,1.60

isomer,energy
C1CC(C2CN=NN2)C1,0.00
[N-]=[N+]=CC(N)C1CCC1,0.33
C1CC(C2CN=[NH+][N-]2)C1,0.69